Hydrogen shift, calculated reaction energy (gas phase, electronic energies; closed-shell steps only)

reaction energy in kcal/mol
NCC1(F)CNCCO1 → NCC1(F)C[NH2+]C[CH-]O1: 68.1 ± 0.6
C=C1N=C(C)N2CCC1C2 → C=C1[N-][C@H](C)[N+]2=CC[C@@H]1C2: 60.3 ± 2.2
CC(C)CN1NCN(C)C1=O → CC(C)CN1[N-]C[NH+](C)C1=O: 46.8 ± 0.8
CCC1CCCCN1 → CCC1[CH-]CCC[NH2+]1: 70.1 ± 0.6
BC1=C(Br)CCS1 → [BH2-]=C1[SH+]CC=C1Br: 32.1 ± 0.5
O=C1C(Cl)=CNC1Br → [O-]C1=C(Br)[NH+]=CC1Cl: 29.1 ± 0.6